Calculated start, saddle point and product (electronic energies, gas phase; from a machine-learned potential, ±0.7 kcal/mol)

COCC#CC(C)CCN → C=C=CC(C)CCN.C=O (loss of formaldehyde)

25
reactant, positions in Å
C 1.82 1.29 3.17
O 0.47 1.45 3.54
C -0.28 0.27 3.38
C -0.39 -0.17 1.98
C -0.47 -0.53 0.83
C -0.55 -0.97 -0.57
C 0.62 -1.91 -0.89
C -0.59 0.25 -1.49
C -0.77 -0.11 -2.96
N -0.93 1.10 -3.75
H 1.91 1.05 2.11
H 2.32 2.22 3.38
H 2.29 0.48 3.75
H 0.17 -0.54 3.97
H -1.26 0.47 3.78
H -1.48 -1.52 -0.69
H 1.56 -1.37 -0.85
H 0.66 -2.72 -0.17
H 0.50 -2.34 -1.89
H -1.42 0.89 -1.18
H 0.32 0.84 -1.37
H 0.12 -0.63 -3.33
H -1.61 -0.82 -3.05
H -1.00 0.88 -4.74
H -1.79 1.57 -3.50

25
transition state, 48.8 kcal/mol above the reactant
C 1.39 0.82 2.42
O 0.66 0.82 3.49
C -1.02 0.02 3.41
C -1.12 -0.44 2.13
C -0.42 -0.45 1.07
C -0.32 -0.84 -0.36
C 0.92 -1.70 -0.59
C -0.34 0.40 -1.25
C -0.36 0.09 -2.73
N -0.49 1.33 -3.49
H 0.66 0.19 1.46
H 1.51 1.77 1.89
H 2.25 0.15 2.40
H -0.86 -0.70 4.20
H -1.60 0.89 3.70
H -1.21 -1.44 -0.58
H 1.82 -1.11 -0.41
H 0.93 -2.55 0.09
H 0.95 -2.08 -1.61
H -1.22 1.00 -1.00
H 0.53 1.03 -1.03
H 0.57 -0.38 -3.03
H -1.17 -0.63 -2.94
H -0.46 1.15 -4.49
H -1.38 1.77 -3.30

25
product, 7.0 kcal/mol relative to the reactant
C 1.27 1.32 4.08
O 1.16 1.62 5.24
C -1.37 -0.41 2.91
C -0.57 -0.28 1.88
C 0.23 -0.15 0.85
C -0.03 -0.72 -0.52
C 1.07 -1.72 -0.87
C -0.13 0.41 -1.54
C -0.55 -0.04 -2.92
N -0.67 1.12 -3.80
H 1.15 0.41 0.98
H 0.91 1.98 3.28
H 1.73 0.37 3.76
H -1.27 -1.24 3.59
H -2.15 0.32 3.10
H -0.99 -1.25 -0.48
H 2.03 -1.22 -0.93
H 1.14 -2.50 -0.11
H 0.88 -2.20 -1.83
H -0.85 1.15 -1.17
H 0.84 0.92 -1.61
H 0.20 -0.70 -3.35
H -1.48 -0.62 -2.84
H -0.92 0.83 -4.74
H -1.41 1.73 -3.48

Changing bonds at start, saddle and product (Å; atoms numbered as listed): C1–H11 1.09, 1.36, 3.23; O2–C3 1.41, 1.86, 4.00; C5–H11 3.14, 1.31, 1.09


CC1=C(N)N[C@H](S)[C@H]1N → C[C@H]1C(N)=[NH+][C@H]([S-])[C@H]1N ([1,4] hydrogen shift)

20
reactant, positions in Å
C 1.32 1.48 0.97
C 0.45 0.49 0.28
C 0.29 0.29 -1.04
N 0.89 0.94 -2.11
N -0.49 -0.84 -1.34
C -1.21 -1.14 -0.11
S -2.85 -0.33 -0.02
C -0.25 -0.64 0.99
N 0.73 -1.62 1.46
H 2.16 1.00 1.47
H 0.76 2.02 1.74
H 1.72 2.22 0.28
H 0.28 1.08 -2.90
H 1.33 1.81 -1.85
H -1.10 -0.73 -2.14
H -1.43 -2.20 -0.02
H -2.35 0.91 0.07
H -0.82 -0.31 1.86
H 1.25 -1.98 0.67
H 0.27 -2.41 1.91

20
transition state, 22.3 kcal/mol above the reactant
C 0.99 1.62 0.98
C 0.12 0.58 0.32
C 0.24 0.21 -1.03
N 0.83 0.90 -2.02
N -0.47 -0.92 -1.27
C -1.29 -1.18 -0.06
S -2.69 -0.02 -0.00
C -0.29 -0.71 1.02
N 0.85 -1.56 1.32
H 1.96 1.21 1.25
H 0.51 1.98 1.88
H 1.15 2.48 0.33
H 0.55 0.75 -2.97
H 1.22 1.80 -1.80
H -0.94 -1.00 -2.16
H -1.58 -2.22 0.00
H -1.23 0.89 0.16
H -0.82 -0.50 1.94
H 1.29 -1.87 0.46
H 0.55 -2.39 1.82

20
product, 8.2 kcal/mol relative to the reactant
C 1.32 1.33 0.89
C 0.04 0.72 0.35
C 0.07 0.31 -1.09
N 0.65 1.03 -2.05
N -0.60 -0.78 -1.28
C -1.41 -1.16 -0.05
S -3.03 -0.46 -0.19
C -0.48 -0.55 1.03
N 0.63 -1.40 1.45
H 2.15 0.63 0.83
H 1.18 1.58 1.94
H 1.59 2.25 0.37
H 0.53 0.82 -3.02
H 1.11 1.89 -1.80
H -0.95 -1.06 -2.18
H -1.40 -2.25 0.02
H -0.78 1.45 0.38
H -1.07 -0.30 1.91
H 1.08 -1.83 0.64
H 0.28 -2.17 2.01

Changing bonds at start, saddle and product (Å; atoms numbered as listed): S7–H17 1.34, 1.72, 3.01; C2–H17 2.83, 1.40, 1.10